Addition, calculated barrier and reaction energy (gas phase, electronic energies; relative to separate molecules; closed-shell steps only; machine-learned potential)

barrier, reaction energy in kcal/mol
C1=NC2=C(C1)C2.O=CC1=CC1=O → O=C1C=C1[C@@H](O)[C@]12CC1=CC=N2: 20.1 ± 0.8, -43.4 ± 0.9
C/C(Cl)=C/OS.O=C=C=CN=O → C=C(Cl)C(OS)C(O)=C=CN=O: 27.5 ± 2.2, -14.8 ± 2.2
CC(Cl)=C=C=O.CC1=NCC1=N → CC1=NC/C1=N\C(=O)/C=C(/C)Cl: 29.3 ± 0.8, -41.0 ± 0.8
C=CC/C=C\Br.FC1CN=NS1 → C[C@@H](C/C=C\Br)N1N=C[C@H](F)S1: 33.7 ± 0.8, -19.6 ± 0.8
C=NSC#CC.O=C1C=CSC1 → C=NS/C(=C\C)Oc1ccsc1: 38.1 ± 0.8, -25.2 ± 0.9
OCC(=S)CO.PC1=NCC1 → OCC(CO)SPC1=NCC1: 38.1 ± 0.8, -35.9 ± 0.8
C=NSC#CC.O=C1C=CSC1 → C=C=C(SN=C)C1CC(=O)CS1: 39.1 ± 0.8, -14.0 ± 0.8
C=CCBC.CC/N=C(\N)S → CBC[C@@H](C)[C@@](N)(S)/N=C/C: 39.5 ± 0.8, -17.2 ± 0.8
C=C1[C@@H](Cl)[C@@H]1Cl.O=C(S)Br → CC1(SC(=O)Br)[C@@H](Cl)[C@@H]1Cl: 42.1 ± 2.1, -37.9 ± 0.7
CC(=O)F.Cc1cnc(=O)oc1 → C=C(F)OC1(O)N=CC(C)=CO1: 42.4 ± 0.9, 26.6 ± 0.8
C#CC(C)CC.C=C(S)C#CS → C=C(S)C#CS/C=C/C(C)CC: 47.0 ± 2.2, -35.2 ± 0.8
CC(=O)F.Cc1cnc(=O)oc1 → C=C1C=NC(=O)O[C@@H]1O[C@H](C)F: 53.0 ± 0.8, 10.2 ± 0.8
CNCPNC.OC(=S)C1CN1 → CNPCN(C)S[C@@H](O)[C@@H]1CN1: 56.7 ± 0.8, 0.0 ± 0.8
C=C1[C@@H](Cl)[C@@H]1Cl.O=C(S)Br → S[C@H](Br)OCC1=C(Cl)[C@@H]1Cl: 64.6 ± 0.7, 15.8 ± 0.7
C=C(N)OCS.CC1(O)CNC1 → CC1(O)CN(CC(N)OCS)C1: 92.6 ± 0.9, -20.1 ± 0.8